Reactions found by calculation (electronic energies, gas phase; reactants and products apart; from a machine-learned potential, ±4 kJ/mol)

reactant: CC1OC([SH:1])=C([PH2:2])S1
product: CC1OC(=[S:1])C(=[PH3:2])S1
bonds: broken S1–H3; formed P2–H3
barrier: 105 kJ/mol
reaction energy: 75 kJ/mol

reactant: CC1OC([SH:1])=C([PH2:2])S1
product: CC1OC(=[S:1])C(=[PH:2])S1.[H:3][H:4]
bonds: broken S1–H3, P2–H4; formed H3–H4
barrier: 168 kJ/mol
reaction energy: 91 kJ/mol

reactant: CC1SC(P)=[C:2]([SH:3])[O:1]1
product: CC(SC(P)=[C:2]=[S:3])[OH:1]
bonds: broken O1–C2, S3–H4; formed O1–H4
barrier: 193 kJ/mol
reaction energy: 54 kJ/mol

reactant: P[C:4]1=C(S)[O:3][CH:2]([CH3:1])S1
product: P[CH:4](S[CH:2]=[CH2:1])C(S)=[O:3]
bonds: broken C1–H5, C2–O3; formed C4–H5
barrier: 281 kJ/mol
reaction energy: 9 kJ/mol

reactant: CSC(F)[CH:4]=[CH2:3].Cl/C(C=[O:1])=[CH:2]\C1=NOO1
product: CS[C@H](F)[C@H:4]1[O:1]C=C(Cl)[C@H:2](C2=NOO2)[CH2:3]1
bonds: formed O1–C4, C2–C3
barrier: 106 kJ/mol
reaction energy: -120 kJ/mol

reactant: CSC(F)[CH:4]=[CH2:3].Cl/C(C=[O:1])=[CH:2]\C1=NOO1
product: CS[C@H](F)[C@H:4]1[C@H:2](C2=NOO2)C(Cl)=C[O:1][CH2:3]1
bonds: formed O1–C3, C2–C4
barrier: 123 kJ/mol
reaction energy: -113 kJ/mol

reactant: CS[CH:4](F)C=[CH2:3].Cl/C(=C\C1=NOO1)[CH:2]=[O:1]
product: CS/[C:4](F)=C/[CH2:3][CH:2](/C(Cl)=C/C1=NOO1)[OH:1]
bonds: broken C4–H5; formed O1–H5, C2–C3
barrier: 125 kJ/mol
reaction energy: -79 kJ/mol

reactant: CS[CH:4](F)C=[CH2:3].O=C/[C:1](Cl)=[CH:2]/C1=NOO1
product: CS/[C:4](F)=C/[CH2:3][C@H:2](C1=NOO1)[C@@H:1](Cl)C=O
bonds: broken C4–H5; formed C1–H5, C2–C3
barrier: 143 kJ/mol
reaction energy: -95 kJ/mol

reactant: CSC(F)[CH:4]=[CH2:3].O=[CH:1]/C(Cl)=[CH:2]/C1=NOO1
product: CS[C@H](F)[CH2:4][CH2:3][C@H:2](C1=NOO1)C(Cl)=[C:1]=O
bonds: broken C1–H5; formed C2–C3, H5–C4
barrier: 183 kJ/mol
reaction energy: -75 kJ/mol